ClC/C=C/C1CO1 with 9 partners: lowest computed barriers found (gas phase, electronic energies; reactants and products apart; closed-shell steps only; from a machine-learned potential, ±0.6 kcal/mol)

- methyl azide → CN1N=N[C@@H](CCl)[C@@H]1[C@@H]1CO1 (barrier 19.0 kcal/mol, reaction energy -29.1 kcal/mol)
- performic acid → ClC[C@@H]1O[C@H]1[C@@H]1CO1.O=CO (barrier 20.4 kcal/mol, reaction energy -49.6 kcal/mol)
- hydrogen fluoride → OCC(F)/C=C/CCl (barrier 34.2 kcal/mol, reaction energy -23.4 kcal/mol)
- hydrogen bromide → ClCC[C@@H](Br)[C@@H]1CO1 (barrier 36.0 kcal/mol, reaction energy -22.0 kcal/mol)
- methyl vinyl ether → CO[C@@H](C)[C@@H](/C=C\Cl)[C@H]1CO1 (barrier 36.8 kcal/mol, reaction energy -21.6 kcal/mol)
- formic acid → O=CO[C@@H](CCCl)[C@H]1CO1 (barrier 37.5 kcal/mol, reaction energy -16.2 kcal/mol)
- hydrogen chloride → ClCC[C@@H](Cl)[C@H]1CO1 (barrier 39.5 kcal/mol, reaction energy -18.7 kcal/mol)
- methanol → CO[C@@H](CCCl)[C@H]1CO1 (barrier 53.1 kcal/mol, reaction energy -18.1 kcal/mol)
- hydroxylamine → NO[C@@H](CCCl)[C@@H]1CO1 (barrier 54.0 kcal/mol, reaction energy -17.1 kcal/mol)